Computed reactions, easiest found (gas phase, electronic energies; relative to separate molecules; products apart, ions in contact; closed-shell steps only; machine-learned potential)

reactant: CS[C@@]1(O)C[C@H]2/C(=N\N)[C@H]21
product: CS.N/N=C1/[C@H]2C(=O)C[C@@H]12
barrier: 191 ± 3 kJ/mol
reaction energy: 42 ± 3 kJ/mol

reactant: C=C(F)N=S.Cc1ccoc1C
product: CC1=C(C)[C@@H]2SN=C(F)C[C@@H]2O1
barrier: 8 ± 9 kJ/mol
reaction energy: -211 ± 9 kJ/mol

reactant: C=C(F)N=S.Cc1ccoc1C
product: C/C(F)=N\[S-].C=C1C=C[O+]=C1C
barrier: 127 ± 9 kJ/mol
reaction energy: 40 ± 9 kJ/mol

reactant: C=C1OCC1(C)C
product: C=C(C)C.C=C=O
barrier: 246 ± 1 kJ/mol
reaction energy: 28 ± 1 kJ/mol

reactant: C=C1OCC1(C)C
product: C=C=C(C)C.C=O
barrier: 331 ± 1 kJ/mol
reaction energy: 114 ± 1 kJ/mol

reactant: C=C1OCC1(C)C
product: C#CC(C)(C)CO
barrier: 362 ± 1 kJ/mol
reaction energy: 35 ± 1 kJ/mol